Computed reactions, easiest found (gas phase, electronic energies; closed-shell steps only; machine-learned potential, ±3 kJ/mol)

reaction, barrier, reaction energy (kJ/mol)
CC1(C)CCC=NC1=N>>CC(C)(C#N)CCC=N,246,+21